Computed reactant, transition state and product (gas phase, electronic energies; from a machine-learned potential, ±0.7 kcal/mol)

CC[C@@H]1CN([C@@H](C)Cl)N1C → C=CN1CC(CC)N1C.Cl (loss of hydrogen chloride)

Reactant (Å):
C 2.1 -2.1 0.7
C 1.9 -1.4 -0.7
C 0.8 -0.3 -0.7
C 0.8 0.7 0.5
N -0.7 0.4 0.6
C -1.6 1.4 0.2
C -1.7 2.5 1.2
Cl -1.1 2.3 -1.4
N -0.5 -0.8 -0.2
C -1.5 -1.1 -1.2
H 1.1 -2.5 1.0
H 2.8 -3.0 0.6
H 2.5 -1.5 1.4
H 2.9 -0.9 -1.0
H 1.7 -2.1 -1.4
H 0.8 0.2 -1.6
H 1.0 1.7 0.2
H 1.3 0.4 1.4
H -2.5 1.0 -0.0
H -2.0 2.1 2.2
H -2.3 3.3 0.9
H -0.7 3.0 1.4
H -1.7 -0.3 -1.9
H -2.4 -1.4 -0.7
H -1.1 -1.9 -1.8

Transition state (Å), 21 kcal/mol above it:
C 2.1 -2.1 0.7
C 1.9 -1.5 -0.6
C 0.9 -0.4 -0.7
C 0.8 0.7 0.3
N -0.6 0.3 0.5
C -1.7 1.0 0.9
C -1.6 2.3 1.3
Cl -1.1 3.1 -1.4
N -0.5 -0.9 -0.3
C -1.5 -0.9 -1.3
H 1.1 -2.5 1.1
H 2.8 -2.9 0.7
H 2.4 -1.4 1.5
H 2.9 -1.0 -1.0
H 1.7 -2.2 -1.4
H 0.8 0.0 -1.7
H 0.9 1.7 -0.0
H 1.4 0.6 1.2
H -2.6 0.5 0.8
H -2.5 2.7 1.8
H -1.5 2.8 -0.0
H -0.7 2.7 1.7
H -1.6 0.1 -1.9
H -2.5 -1.2 -0.9
H -1.2 -1.7 -2.0

Product (Å), at +16 kcal/mol:
C 1.8 -2.1 1.0
C 1.9 -1.6 -0.4
C 0.9 -0.5 -0.8
C 0.8 0.7 0.2
N -0.4 0.1 0.6
C -1.5 0.8 1.0
C -1.5 2.0 1.5
Cl -1.7 3.4 -1.6
N -0.5 -0.9 -0.5
C -1.4 -0.5 -1.5
H 0.8 -2.5 1.2
H 2.5 -2.9 1.2
H 2.0 -1.3 1.8
H 2.9 -1.2 -0.6
H 1.8 -2.5 -1.1
H 1.1 -0.3 -1.8
H 0.7 1.6 -0.4
H 1.6 0.8 0.9
H -2.5 0.2 1.0
H -2.4 2.5 2.0
H -1.8 2.8 -0.5
H -0.6 2.6 1.6
H -1.2 0.5 -1.9
H -2.4 -0.7 -1.2
H -1.2 -1.2 -2.4

Changing bonds at start, saddle and product (Å; atoms numbered as listed): C6–Cl8 1.91, 3.25, 3.73; C7–H21 1.09, 1.45, 2.15; Cl8–H21 2.80, 1.53, 1.30


CC#CC(=O)OC#CN → C=C=C=C=O.NC#CO

Reactant (Å):
C -1.3 -2.8 2.6
C -0.7 -1.8 1.7
C -0.2 -1.1 0.9
C 0.5 -0.2 0.0
O 1.7 -0.2 -0.3
O -0.3 0.8 -0.5
C 0.2 1.6 -1.3
C 0.6 2.4 -2.1
N 1.1 3.4 -3.0
H -2.4 -2.8 2.4
H -1.0 -3.8 2.4
H -1.1 -2.5 3.6
H 1.3 3.0 -3.9
H 1.8 4.0 -2.6

Transition state (Å), 71 kcal/mol above it:
C -0.8 -1.8 1.8
C 0.6 -1.7 1.8
C 1.7 -1.2 1.6
C 1.9 -0.1 0.8
O 2.5 0.6 0.1
O -0.1 0.5 0.6
C -0.3 1.0 -0.6
C -0.5 1.4 -1.7
N -0.8 1.9 -2.9
H -0.7 -0.6 1.1
H -1.2 -2.6 1.2
H -1.3 -1.5 2.7
H -0.3 1.4 -3.7
H -0.6 2.9 -3.0

Product (Å), at +32 kcal/mol:
C -0.4 -1.4 1.4
C 0.9 -1.3 1.2
C 2.1 -1.3 0.9
C 3.3 -0.7 0.8
O 4.4 -0.4 0.6
O -0.4 1.7 0.9
C -0.8 1.4 -0.3
C -1.3 1.2 -1.4
N -1.7 0.8 -2.6
H -0.2 0.9 1.4
H -1.1 -1.2 0.6
H -0.8 -1.8 2.4
H -1.1 1.2 -3.4
H -2.7 1.1 -2.8

Changing bonds at start, saddle and product (Å; atoms numbered as listed): C1–H10 1.09, 1.32, 2.33; C4–O6 1.38, 2.06, 4.43; O6–H10 5.04, 1.38, 0.97